Calculated reaction path (electronic energies, gas phase; from a machine-learned potential, ±0.7 kcal/mol)

CC(C)OCC(N)(O)CO → CC(C)OCC(=O)CO.N (loss of ammonia)

25
reactant, positions in Å
C 3.05 -0.19 -0.28
C 1.70 -0.87 -0.23
C 1.50 -1.82 -1.40
O 0.73 0.17 -0.23
C -0.58 -0.26 0.08
C -1.37 0.94 0.56
N -1.19 2.12 -0.25
O -0.91 1.23 1.88
C -2.86 0.62 0.65
O -3.10 -0.37 1.62
H 3.14 0.38 -1.20
H 3.85 -0.92 -0.25
H 3.16 0.49 0.56
H 1.60 -1.42 0.71
H 0.53 -2.31 -1.35
H 1.57 -1.27 -2.34
H 2.27 -2.59 -1.39
H -0.56 -1.02 0.87
H -1.07 -0.69 -0.80
H -1.85 2.16 -1.01
H -0.25 2.12 -0.65
H -0.95 2.18 1.96
H -3.23 0.23 -0.30
H -3.40 1.55 0.87
H -2.61 -0.09 2.40

25
transition state, 38 kcal/mol above the reactant
C 3.00 -0.11 -0.17
C 1.69 -0.87 -0.25
C 1.63 -1.78 -1.46
O 0.66 0.11 -0.29
C -0.63 -0.37 0.01
C -1.42 0.76 0.66
N -1.09 2.08 -0.04
O -0.98 1.13 1.90
C -2.93 0.51 0.67
O -3.20 -0.30 1.78
H 3.13 0.51 -1.06
H 3.84 -0.80 -0.11
H 3.01 0.54 0.70
H 1.56 -1.45 0.66
H 0.67 -2.30 -1.52
H 1.76 -1.19 -2.37
H 2.42 -2.53 -1.41
H -0.59 -1.19 0.73
H -1.13 -0.73 -0.90
H -1.85 2.56 -0.50
H -0.26 1.99 -0.63
H -0.83 2.27 1.10
H -3.28 -0.00 -0.22
H -3.44 1.48 0.75
H -2.60 0.04 2.46

25
product, 4 kcal/mol relative to the reactant
C 2.69 0.10 -0.07
C 1.50 -0.80 -0.31
C 1.81 -1.89 -1.32
O 0.46 0.05 -0.82
C -0.83 -0.41 -0.53
C -1.28 -0.05 0.87
N -1.14 2.68 -0.28
O -0.52 0.29 1.75
C -2.77 -0.13 1.15
O -3.03 0.09 2.51
H 2.98 0.60 -0.99
H 3.54 -0.48 0.29
H 2.45 0.86 0.68
H 1.18 -1.23 0.63
H 0.92 -2.49 -1.53
H 2.16 -1.45 -2.25
H 2.58 -2.56 -0.93
H -0.92 -1.50 -0.64
H -1.52 0.05 -1.24
H -1.22 3.45 -0.94
H -0.24 2.24 -0.45
H -1.09 3.09 0.64
H -3.14 -1.11 0.84
H -3.25 0.63 0.53
H -2.19 0.33 2.90

Bond lengths, start to saddle to product (Å; atoms in order): C6–N7 1.44, 1.53, 2.97; O8–H22 0.96, 1.40, 3.07; N7–H22 2.22, 1.19, 1.01